Calculated reactions, lowest barriers found (electronic energies, gas phase; relative to the pair in contact; products in contact)

**CCCl.O=P([O-])(O)O**

| product | barrier (eV) | reaction energy (eV) | kind |
|---|---|---|---|
| CCOP(=O)(O)O.[Cl-] | 1.00 ± 0.02 | 0.26 ± 0.02 | substitution at carbon |
| C=C.O=P(O)(O)O.[Cl-] | 1.50 ± 0.02 | -0.28 ± 0.02 | loss of chloride |

**C=C[O-].ClCCC1CCC1**

| product | barrier (eV) | reaction energy (eV) | kind |
|---|---|---|---|
| C=COCCC1CCC1.[Cl-] | 0.55 ± 0.03 | -0.89 ± 0.03 | substitution at carbon |
| C=CC1CCC1.C=CO.[Cl-] | 0.69 ± 0.03 | -0.58 ± 0.03 | loss of chloride |
| C=COCC(C[CH2-])CCCl | 2.47 ± 0.03 | 1.78 ± 0.03 |  |
| C=C1CCC1.C=CO.[CH2-]Cl | 3.05 ± 0.03 | 2.78 ± 0.03 |  |
| C=COCCC[CH-]CCCl | 3.42 ± 0.09 | 1.69 ± 0.03 |  |

**C=[O+]C.ClCCc1ccncc1**

| product | barrier (eV) | reaction energy (eV) | kind |
|---|---|---|---|
| C=[O+]CC1(CCCl)C=CN=CC1 | 1.77 ± 0.04 | 0.88 ± 0.04 | addition |

**C=C[O-].CC(Cl)CN**

| product | barrier (eV) | reaction energy (eV) | kind |
|---|---|---|---|
| C=COC(C)CN.[Cl-] | 0.64 ± 0.02 | -1.00 ± 0.02 | substitution at carbon |
| C/C=C\N.C=CO.[Cl-] | 0.74 ± 0.02 | -1.01 ± 0.02 | loss of chloride |
| C=CCN.C=CO.[Cl-] | 0.82 ± 0.02 | -0.84 ± 0.02 | loss of chloride |

**CC(C)CCCl.[C-]#N**

| product | barrier (eV) | reaction energy (eV) | kind |
|---|---|---|---|
| CC(C)CCC#N.[Cl-] | 0.54 ± 0.02 | -1.70 ± 0.02 | substitution at carbon |
| [C-]#[N+]CCC(C)C.[Cl-] | 0.68 ± 0.02 | -0.72 ± 0.02 | substitution at carbon |
| C#N.C=CC(C)C.[Cl-] | 0.99 ± 0.03 | -0.82 ± 0.02 | loss of chloride |
| CC(C#N)CCCl.[CH3-] | 3.29 ± 0.02 | 1.94 ± 0.02 | substitution at carbon |
| C.C[C-](C#N)CCCl | 3.42 ± 0.02 | 0.74 ± 0.03 |  |
| CC#N.C[CH-]CCCl | 4.21 ± 0.09 | 2.29 ± 0.02 | substitution at carbon |

**ClCCc1cccs1.[BH4-]**

| product | barrier (eV) | reaction energy (eV) | kind |
|---|---|---|---|
| B.CCc1cccs1.[Cl-] | 0.85 ± 0.03 | -0.42 ± 0.03 | loss of chloride |
| [BH3-]C1(CCCl)C=CCS1 | 2.09 ± 0.03 | -0.42 ± 0.03 | addition |

**CC#[O+].CCCl**

| product | barrier (eV) | reaction energy (eV) | kind |
|---|---|---|---|
| CC/[O+]=C(/C)Cl | 1.20 ± 0.02 | -0.24 ± 0.02 |  |
| C=CCl.CC=[OH+] | 1.56 ± 0.02 | 0.64 ± 0.02 |  |
| C=C=[OH+].CCCl | 1.89 ± 0.02 | 1.38 ± 0.02 | hydrogen shift, carried by another molecule |
| C/C=[O+]/C(C)Cl | 2.54 ± 0.02 | 0.04 ± 0.02 |  |
| C.C[CH+]Cl.[C-]#[O+] | 3.22 ± 0.02 | 1.51 ± 0.02 | loss of methane |

**C[S-].ClCCCCl**

| product | barrier (eV) | reaction energy (eV) | kind |
|---|---|---|---|
| CSCCCCl.[Cl-] | 0.40 ± 0.02 | -1.49 ± 0.02 | substitution at carbon |
| C=CCCl.CS.[Cl-] | 0.75 ± 0.02 | -0.70 ± 0.02 | loss of chloride |